Computed reactions, easiest found (gas phase, electronic energies; products apart; closed-shell steps only; from a machine-learned potential, ±1.7 kJ/mol)

Start: CCC(OC)C(C)(C)C=O

| product | barrier (kJ/mol) | reaction energy (kJ/mol) | kind |
|---|---|---|---|
| C=C(C)C(CC)OC.C=O | 331 | 120 | loss of formaldehyde |
| CO[C@@H]1[C@@H](C)[C@@H](O)C1(C)C | 363 | 37 |  |